Substituent effects on [R]c1ccc(Br)o1, calculated (electronic energies, gas phase; closed-shell steps only; lowest routes found; ±2 kJ/mol)

R = trimethylsilyl: C[Si](C)(C)c1ccc(Br)o1 → C[Si](C)(C)C=C=CC(=O)Br

barrier, kJ/mol
C[Si](C)(C)c1ccc(Br)o1 → C[Si](C)(C)C=C=CC(=O)Br: 291
[SiH3]c1ccc(Br)o1 → O=C(Br)C=C=C[SiH3]: 303
Nc1ccc(Br)o1 → NC=C=CC(=O)Br: 304
FCc1ccc(Br)o1 → O=C(Br)C=C=CCF: 323
C=Cc1ccc(Br)o1 → C=CC=C=CC(=O)Br: 333
Brc1ccco1 → C=C=CC(=O)Br: 333